Calculated reactions, lowest barriers found (gas phase, electronic energies; ±3 kJ/mol)

reaction, barrier, reaction energy (kJ/mol)
CC#CC(=C/C)/N=C\F -> C=C/C(C#CC)=N\CF | 179 | 31